Easiest reactions found, calculated (gas phase, electronic energies; products apart; closed-shell steps only; ±0.6 kcal/mol)

From O=C(CC(O)CF)OO
→ C=C(O)OO.O=CCF: barrier 51.7 kcal/mol; reaction energy 46.2 kcal/mol
→ OO[C@@]1(O)C[C@H](CF)O1: barrier 57.7 kcal/mol; reaction energy 22.3 kcal/mol
→ O=C1CC(CF)O1.OO: barrier 59.8 kcal/mol; reaction energy 26.3 kcal/mol
→ O.O=C(/C=C/CF)OO: barrier 61.2 kcal/mol; reaction energy 14.9 kcal/mol
→ OO/C(O)=C\C(O)CF: barrier 77.5 kcal/mol; reaction energy 29.1 kcal/mol
→ CC(=O)OO.O=CCF: barrier 96.8 kcal/mol; reaction energy 17.2 kcal/mol